Calculated reaction path (electronic energies, gas phase; from a machine-learned potential, ±4 kJ/mol)

C=CS(=O)(=O)CCOC(F)(F)F → C=CS(=O)(O)=CCOC(F)(F)F ([1,3] hydrogen shift)

Start (Å)
C -0.153 -0.976 -0.563
C -0.666 0.187 0.264
S 0.577 0.816 1.369
O 1.225 -0.315 1.968
O -0.038 1.828 2.172
C 1.745 1.586 0.303
C 1.862 2.910 0.295
O -1.155 -1.373 -1.514
C -1.883 -2.443 -1.168
F -1.138 -3.544 -1.032
F -2.778 -2.656 -2.111
F -2.524 -2.273 -0.004
H 0.707 -0.688 -1.163
H 0.131 -1.811 0.072
H -1.000 1.013 -0.362
H -1.481 -0.119 0.919
H 2.372 0.915 -0.267
H 1.220 3.518 0.915
H 2.607 3.395 -0.319

Saddle point (Å), 266 kJ/mol above the start
C -0.166 -1.239 -0.850
C -0.364 0.134 -0.266
S 0.726 0.664 0.921
O 1.387 -0.388 1.631
O -0.326 1.481 1.661
C 1.919 1.843 0.419
C 1.739 3.152 0.558
O -1.408 -1.669 -1.445
C -2.094 -2.583 -0.754
F -1.429 -3.741 -0.639
F -3.226 -2.822 -1.394
F -2.386 -2.191 0.490
H 0.548 -1.266 -1.670
H 0.156 -1.942 -0.085
H -0.526 0.928 -0.992
H -1.053 0.824 0.975
H 2.798 1.391 -0.018
H 0.846 3.548 1.018
H 2.495 3.844 0.212

Product (Å), +177 kJ/mol from the start
C -0.024 -1.250 -1.455
C 0.248 0.109 -0.964
S 0.649 0.348 0.577
O 1.121 -0.812 1.274
O -0.492 1.061 1.460
C 1.798 1.659 0.665
C 1.514 2.906 1.026
O -1.458 -1.612 -1.523
C -2.019 -2.082 -0.422
F -1.342 -3.083 0.145
F -3.238 -2.508 -0.704
F -2.158 -1.140 0.554
H 0.270 -1.354 -2.492
H 0.486 -2.001 -0.856
H -0.008 0.996 -1.523
H -1.304 0.554 1.312
H 2.777 1.327 0.348
H 0.520 3.193 1.331
H 2.290 3.658 1.019

Bond lengths, start to saddle to product (Å; atoms in order): C2-H16 1.09, 1.58, 2.79; O5-H16 2.73, 1.20, 0.97